Calculated start, saddle point and product (electronic energies, gas phase; machine-learned potential, ±0.03 eV)

CC(C)(O)C(C)(BN)C#N → CC(BN)=C=N.CC(C)=O (loss of acetone)

Start (Å)
C -0.78 -1.16 -1.55
C 0.26 -0.90 -0.47
C 1.57 -0.44 -1.09
O 0.44 -2.16 0.17
C -0.24 0.15 0.57
C -1.63 -0.22 1.14
B -0.32 1.63 -0.04
N 0.37 2.68 0.54
C 0.72 0.15 1.68
N 1.50 0.18 2.53
H -1.67 -1.62 -1.13
H -0.36 -1.84 -2.29
H -1.07 -0.23 -2.05
H 1.94 -1.21 -1.77
H 1.43 0.48 -1.66
H 2.32 -0.25 -0.33
H 1.16 -2.09 0.79
H -1.65 -1.26 1.44
H -2.40 -0.06 0.38
H -1.87 0.40 2.00
H -1.01 1.83 -0.98
H 0.97 2.57 1.34
H 0.32 3.62 0.19

Saddle point (Å), 2.02 eV above the start
C -0.71 -1.57 -1.33
C 0.53 -1.23 -0.57
C 1.54 -0.33 -1.20
O 0.93 -2.06 0.31
C -0.59 0.53 0.86
C -2.02 0.08 1.02
B -0.25 1.82 0.08
N 0.89 2.59 0.35
C 0.33 0.03 1.74
N 1.17 -0.62 2.27
H -1.44 -2.05 -0.69
H -0.43 -2.27 -2.12
H -1.15 -0.69 -1.80
H 2.17 -0.95 -1.84
H 1.09 0.46 -1.80
H 2.19 0.12 -0.44
H 1.29 -1.50 1.30
H -2.09 -0.95 1.36
H -2.54 0.17 0.06
H -2.56 0.70 1.74
H -0.97 2.18 -0.80
H 1.52 2.39 1.11
H 1.13 3.41 -0.17

Product (Å), 1.10 eV from the start
C -0.37 -2.05 -1.36
C 0.93 -1.71 -0.68
C 1.80 -0.69 -1.36
O 1.26 -2.24 0.36
C -0.94 0.92 0.99
C -2.39 0.49 0.99
B -0.43 2.13 0.17
N 0.89 2.57 0.24
C -0.06 0.28 1.74
N 0.79 -0.21 2.47
H -0.87 -2.86 -0.83
H -0.21 -2.32 -2.40
H -1.01 -1.16 -1.35
H 2.08 -1.05 -2.35
H 1.24 0.24 -1.50
H 2.69 -0.50 -0.77
H 1.29 -1.01 2.07
H -2.55 -0.43 1.55
H -2.75 0.33 -0.03
H -3.02 1.26 1.44
H -1.18 2.70 -0.56
H 1.58 2.18 0.86
H 1.22 3.37 -0.27

Changing bonds at start, saddle and product (Å; atoms numbered as listed): C2–C5 1.57, 2.53, 3.64; O4–H17 0.96, 1.19, 2.10; N10–H17 2.88, 1.31, 1.02


C1CCC(C2CCC2)C1 → C=C(CC)C1CCCC1

Start (Å)
C -0.01 -2.09 -0.83
C -0.57 -1.33 0.37
C 0.51 -0.27 0.73
C 1.75 -0.66 -0.10
C 1.49 -2.10 -0.57
C 0.10 1.17 0.47
C -0.54 1.56 -0.88
C -1.42 2.57 -0.12
C -1.14 1.77 1.17
H -0.44 -3.08 -0.95
H -0.21 -1.53 -1.75
H -1.54 -0.89 0.18
H -0.70 -2.02 1.21
H 0.74 -0.35 1.80
H 1.82 -0.01 -0.97
H 2.68 -0.55 0.46
H 2.09 -2.38 -1.43
H 1.72 -2.80 0.24
H 0.96 1.82 0.66
H -1.13 0.75 -1.29
H 0.12 1.95 -1.66
H -2.46 2.67 -0.43
H -0.96 3.56 -0.08
H -0.99 2.31 2.10
H -1.91 1.00 1.33

Saddle point (Å), 3.36 eV above the start
C 0.28 -2.13 -0.92
C -0.44 -1.56 0.31
C 0.33 -0.27 0.70
C 1.48 -0.17 -0.31
C 1.71 -1.61 -0.78
C -0.58 0.95 0.76
C -1.22 1.35 -0.56
C -0.41 2.60 -0.77
C -1.36 1.12 1.94
H 0.22 -3.22 -0.98
H -0.16 -1.73 -1.83
H -1.49 -1.36 0.12
H -0.40 -2.27 1.14
H 0.76 -0.39 1.70
H 1.18 0.44 -1.17
H 2.37 0.30 0.12
H 2.29 -1.68 -1.69
H 2.24 -2.17 -0.00
H 0.22 1.88 0.73
H -2.30 1.51 -0.48
H -1.05 0.62 -1.34
H 0.19 2.76 -1.65
H -0.70 3.48 -0.20
H -0.90 0.99 2.91
H -2.32 1.62 1.91

Product (Å), -0.22 eV from the start
C 0.47 -2.22 -0.93
C -0.50 -1.69 0.14
C 0.18 -0.44 0.76
C 1.45 -0.23 -0.09
C 1.82 -1.64 -0.53
C -0.72 0.76 0.85
C -1.26 1.33 -0.44
C -0.59 2.65 -0.82
C -1.05 1.30 2.03
H 0.47 -3.31 -1.00
H 0.19 -1.83 -1.91
H -1.48 -1.45 -0.28
H -0.68 -2.43 0.92
H 0.50 -0.69 1.78
H 1.21 0.37 -0.97
H 2.23 0.29 0.47
H 2.55 -1.66 -1.34
H 2.24 -2.19 0.31
H 0.49 2.53 -0.92
H -2.33 1.50 -0.35
H -1.12 0.61 -1.25
H -0.97 3.04 -1.76
H -0.76 3.40 -0.05
H -0.65 0.91 2.95
H -1.72 2.15 2.09

Changing bonds at start, saddle and product (Å; atoms numbered as listed): C6–H19 1.09, 1.23, 2.78; C8–C9 1.54, 3.23, 3.18; C8–H19 2.61, 1.78, 1.09